Calculated reactions and barriers (gas phase, electronic energies; closed-shell steps only; machine-learned potential, ±0.7 kcal/mol)

C/[C:2](=C(\NN)[CH3:1])[C:3](N)=[C:4]=O>>C[C@:2]1(C(NN)=[CH2:1])[C@H:3](N)[C:4]1=O
broken C1–H5; formed C2–C4, C3–H5
ΔE 15 kcal/mol; barrier 58 kcal/mol